Easiest reactions found, calculated (electronic energies, gas phase; reactants and products apart; closed-shell steps only; from a machine-learned potential)

C/C=C\N=C\C.C1C2=C1P2

| product | reaction energy (eV) | barrier (eV) |
|---|---|---|
| C=CN(/C=C\C)[C@]12C[C@H]1P2 | -2.69 ± 0.03 | 0.26 ± 0.03 |

C=COC.Cl[SiH2]Cc1ccccc1

| product | reaction energy (eV) | barrier (eV) |
|---|---|---|
| CO[C@H]1C[C@@H]2C=C[C@@]1(C[SiH2]Cl)C=C2 | 0.12 ± 0.04 | 1.80 ± 0.04 |
| COCC[SiH](Cl)Cc1ccccc1 | -1.29 ± 0.04 | 2.20 ± 0.04 |

C#CC1C=C(N)P1C

| product | reaction energy (eV) | barrier (eV) |
|---|---|---|
| C#C/C=C/C(N)=P/C | -0.11 ± 0.02 | 1.00 ± 0.02 |
| C#C/C=C/C(N)=P\C | 0.01 ± 0.02 | 1.23 ± 0.02 |
| C=C=C/C=C(/N)P=C | 0.17 ± 0.03 | 1.57 ± 0.02 |
| C=C1[C@H]2C(=N)P(C)[C@@H]12 | 0.09 ± 0.02 | 2.62 ± 0.02 |
| C.C#CC1=PC(N)=C1 | 1.69 ± 0.02 | 3.44 ± 0.09 |
| C#C/C=C/C(N)P=C | 0.62 ± 0.03 | 3.80 ± 0.09 |
| C#CC(C=C=N)PC | 0.62 ± 0.02 | 3.82 ± 0.02 |

C#N.F[SiH2]Cl

| product | reaction energy (eV) | barrier (eV) |
|---|---|---|
| F[SiH2]/N=C\Cl | 0.28 ± 0.02 | 1.49 ± 0.02 |
| C=N[SiH](F)Cl | -1.13 ± 0.02 | 1.92 ± 0.02 |
| F/C=N\[SiH2]Cl | 0.74 ± 0.02 | 2.04 ± 0.02 |
| N#C[SiH](F)Cl.[H][H] | -0.12 ± 0.02 | 2.71 ± 0.02 |
| F.N#C[SiH2]Cl | 1.13 ± 0.02 | 2.81 ± 0.02 |

CC(C)[SiH2]Cl.[N-]=[N+]=N

| product | reaction energy (eV) | barrier (eV) |
|---|---|---|
| CC(C)[SiH](Cl)NN=N | -1.47 ± 0.02 | 1.11 ± 0.03 |
| CC(C)[SiH](N)Cl.N#N | -4.18 ± 0.02 | 1.45 ± 0.03 |
| CC(C)[SiH](Cl)N=[N+]=[N-].[H][H] | -0.69 ± 0.02 | 1.94 ± 0.02 |
| CC(C)[SiH2]N(Cl)N=N | 1.40 ± 0.02 | 1.96 ± 0.02 |
| CC(C)N(N=N)[SiH2]Cl | -0.95 ± 0.02 | 2.22 ± 0.02 |

C=CC=C.COC[SiH2]Cl

| product | reaction energy (eV) | barrier (eV) |
|---|---|---|
| C/C=C\C[SiH](Cl)COC | -1.39 ± 0.03 | 1.43 ± 0.03 |
| C=C[C@H](C)[Si@H](Cl)COC | -1.34 ± 0.03 | 2.09 ± 0.03 |
| C/C=C/C[SiH](Cl)COC | -1.45 ± 0.03 | 2.12 ± 0.03 |
| C=C[C@H](C)[Si@@H](Cl)COC | -1.31 ± 0.03 | 2.27 ± 0.03 |
| C/C=C\CCOC[SiH2]Cl | -0.98 ± 0.03 | 2.35 ± 0.09 |
| COC[SiH](Cl)CC1CC1 | -1.10 ± 0.03 | 2.81 ± 0.09 |

C=CC#CC(O)CC

| product | reaction energy (eV) | barrier (eV) |
|---|---|---|
| C=C.C=CC=C=CO | 1.15 ± 0.01 | 2.61 ± 0.01 |
| CC=C=C=C(O)CC | 0.07 ± 0.01 | 3.03 ± 0.01 |
| CC=C=C1OC1CC | 0.84 ± 0.01 | 3.19 ± 0.01 |
| CC=C=C1[C@H](C)[C@@H]1O | 0.74 ± 0.01 | 3.39 ± 0.01 |
| C=C/C=C1/OC1CC | 0.10 ± 0.01 | 3.42 ± 0.01 |
| C#CC=C.CCC=O | 0.65 ± 0.01 | 3.44 ± 0.02 |
| CCC=C=C=CCO | 0.41 ± 0.01 | 3.57 ± 0.02 |

NN.[SiH3]Cl

| product | reaction energy (eV) | barrier (eV) |
|---|---|---|
| NN[SiH2]Cl.[H][H] | -0.48 ± 0.01 | 1.40 ± 0.01 |